[1,2] hydrogen shift, calculated (gas phase, electronic energies; relative to separate molecules; closed-shell steps only; from a machine-learned potential, ±0.6 kcal/mol)

(barrier; kcal/mol)
CO/C=C1/C=CC=[S+]1 → C[OH+][C]c1cccs1: 98.8
CC12COCN1CN=N2 → CC12COCN1C=[NH+][N-]2: 64.1
FC1=NCSC1 → F[C-]1CSC=[NH+]1: 79.6
C/C=C1\NS1.C=CSC(O)S → C/C=C1N=[SH]\1.C=CSC(O)S: 56.6
CB(C)OC/C(C)=N\O → CB(C)OC/C(C)=[NH+]\[O-]: 55.9
CC12COCN1CN=N2 → CC12COC[NH+]1C=N[N-]2: 72.1
CC1=N[SiH2]N([SiH3])C1=S → Cc1[nH][siH][n+]([SiH3])c1[S-]: 62.0
NCC1C=NO1 → NCC1[C]NO1: 75.1
C/C=N\C1CC/C1=N\C → C[C]NC1CC/C1=N\C: 81.1
BC(C=C)/C=C(\N)Br → [BH2-]=C(C=C)CC(=[NH2+])Br: 42.2